Isomers by computed energy, kcal/mol (gas phase, electronic energies; best shapes found; from a machine-learned potential)

isomer,energy
CC(C)C(S)C(=N)N,0.0
CC(C)C(S)=C(N)N,4.5 ± 0.6
CC(C)C([S-])C(N)=[NH2+],11.2 ± 0.6
CC(C)/C(S)=C(\[NH-])[NH3+],43.5 ± 0.6

isomer,energy
C=C(C)C(C=N)SN,0.0
C=C(CC=N)CSN,1.5 ± 0.6
C=C1C[C@@H](N)[C@@H]1SN,10.5 ± 0.6

isomer,energy
C/C(N)=C1\CC=CNC1=O,0.0
CC(=N)[C@@]12C[C@@H]1CNC2=O,14.1 ± 0.7
C=C(N)[C@@]12C[C@@H]1CNC2=O,17.1 ± 0.7
C=C(N)[C@@]12C[C@@H]1CN=C2O,31.6 ± 0.7
C=C(N)[C@H]1C[C@@H]1CN=C=O,33.7 ± 0.7
C/C(N)=C1/CC1CN=C=O,40.1 ± 0.7
C=C(N)C12CCCN1C2=O,45.3 ± 0.7

isomer,energy
COC/C(O)=[O+]/C,0.0
COC(=O)C[OH+]C,6.0 ± 0.3
COCC(=O)[OH+]C,19.8 ± 0.3

isomer,energy
CC/N=C(/CC)C(N)=S,0.0
C/C=C(/NCC)C(N)=S,1.5 ± 0.6
C/C=[NH+]/C(CC)=C(/N)[S-],9.7 ± 0.6
CC/N=C(/CC)C(=N)S,12.0 ± 0.6
C/C=N/C(CC)=C(\[NH3+])[S-],20.5 ± 0.6
C=N/C(CC)=C(/N)SC,20.5 ± 0.6

isomer,energy
N=C[C@@H]1/C(=C/Cl)[C@@H]1Br,0.0
N=C[C@@H]1/C(=C/Cl)[C@H]1Br,0.6 ± 0.6
N/C=C/C(Br)C#CCl,2.6 ± 0.6
N=CCC(Br)C#CCl,3.1 ± 0.6

isomer,energy
C=C1COCCC1=O,0.0
C1CC2=C(CO1)CO2,33.7 ± 0.3
C=CC1=C(CO)CO1,34.0 ± 0.4

isomer,energy
CC1C(O)=C(F)C(=S)N1C#N,0.0
CC1C(=O)C(F)=C(S)N1C#N,4.8 ± 0.8
C=C/C(O)=C(F)\C(S)=N\C#N,16.3 ± 0.8
C=C/C(O)=C(/F)C(=S)N=C=N,21.5 ± 0.8

isomer,energy
C=C/C=C1\CCNC1C,0.0
C=C/C=C1/CCNC1C,1.1 ± 0.6
C=CCC1(CC)CC=N1,17.3 ± 0.6
C=CCC(=C)C(C)N=C,18.0 ± 0.6
C=CCC1(CC)N=C1C,25.2 ± 0.6
C=CC[C@@]12CCN1[C@H]2C,31.8 ± 0.6

isomer,energy
CC/C=C\OP(=O)([O-])OC,0.0
C=CCCOP(=O)([O-])OC,5.0 ± 0.7
COP(=O)([O-])OCC1CC1,11.0 ± 0.7
[CH2-]C1COP(=O)(OC)OC1,59.3 ± 0.8
[CH2-]CC1COP(=O)(OC)O1,66.4 ± 0.8